Reactions found by calculation (gas phase, electronic energies; closed-shell steps only; machine-learned potential)

reactant: Brc1cc[cH:1][c:2]([CH2:3]C=[O:4])c1
product: BrC1=C[C@@H:2]2[C@H:1](C=C1)[O:4]C=[CH:3]2
bonds: broken C3–H5; formed C1–O4, C2–H5
barrier: 319 ± 9 kJ/mol
reaction energy: +136 ± 3 kJ/mol

reactant: O=C[CH2:2]c1cccc(Br)[cH:1]1
product: O=C/[CH:2]=C1/C=CC=C(Br)[CH2:1]1
bonds: broken C2–H3; formed C1–H3
barrier: 372 ± 3 kJ/mol
reaction energy: +100 ± 3 kJ/mol

reactant: O=C[CH2:2]c1cc[cH:1]c(Br)c1
product: O=C/[CH:2]=C1\C=C[CH2:1]C(Br)=C1
bonds: broken C2–H3; formed C1–H3
barrier: 410 ± 3 kJ/mol
reaction energy: +91 ± 3 kJ/mol